Isomers, calculated energies in kcal/mol (electronic energies, gas phase; best shapes found; ±0.5 kcal/mol)

isomer,energy
CCC(=O)C(C)=S,0.0
CCC(=S)C(C)=O,0.3
CCC1(C)SC1=O,1.8
CCC1(C)OC1=S,17.1

isomer,energy
CC=[N+]=C=C/N=C\[O-],0.0
CCN=C=C=NC=O,4.9
CC/N=C1/[C]OC=N1,13.8

isomer,energy
CC(=O)C(F)CN,0.0
C/C(O)=C(\F)CN,9.5
C=C(O)C(F)CN,10.2
C[C@]1(O)NC[C@H]1F,14.8

isomer,energy
FC1(Cl)C=CCC1,0.0
FC1=CCCC1Cl,3.5
F[C@]1(Cl)[C@H]2CC[C@H]21,36.1